Lowest calculated barriers found (electronic energies, gas phase; products in contact; closed-shell steps only; from a machine-learned potential)

reactant: C=C(/C=N/CC)ON
product: C=C1ONC1NCC
reaction energy: 8 ± 1 kcal/mol
barrier: 50 ± 1 kcal/mol

reactant: C=C(/C=N/CC)ON
product: CCN1C=C(ON)C1
reaction energy: 21 ± 1 kcal/mol
barrier: 52 ± 1 kcal/mol

reactant: C=C(/C=N/CC)ON
product: C=C=C[N-]CC.[NH2+]=O
reaction energy: 66 ± 2 kcal/mol
barrier: 68 ± 2 kcal/mol